Computed reactions and their energies (electronic energies, gas phase; relative to separate molecules; from a machine-learned potential, ±0.02 eV)

reaction, reaction energy (eV)
C=C=CCO.C=CC(=C)OC -> COC1=CCC/C(=C\CO)C1 | -2.39
C=C=CCO.C=CC(=C)OC -> C=C1CC=C(OC)CC1CO | -2.41
C=C=CCO.C=CC(=C)OC -> C=C(/C=C/O)C(C)C(=C)OC | -1.77
C=C=CCO.C=CC(=C)OC -> C#C[C@H](CO)[C@@](C)(C=C)OC | -0.66
C=C=CF.C=CC(=C)OC -> COC1=CC/C(=C/F)CC1 | -2.66
C=C=CF.C=CC(=C)OC -> C=C1CC=C(OC)CC1F | -2.73
C=C=CF.C=CC(=C)OC -> C#CC(F)CCC(=C)OC | -1.14
C=C=CF.C=CC(=C)OC -> C=C(OC)C(C)CC#CF | -0.51
C=C=CC(=O)OC.C=CC(=C)OC -> C=C=CC1(OC)CC(OC)=CCO1 | -0.18
C=C=COC.C=CC(=C)OC -> C=C1CC=C(OC)CC1OC | -2.43
C=C=COC.C=CC(=C)OC -> C#C[C@H](OC)[C@@H](C)C(=C)OC | -0.94
C=C=C.C=CC(=C)OC -> C=C1CCC=C(OC)C1 | -2.43
C=C=C.C=CC(=C)OC -> C=C1CC=C(OC)CC1 | -2.26
C=C=C.C=CC(=C)OC -> C#CCC(C)(C=C)OC | -0.72
C=C=CBr.C=CC(=C)OC -> COC1=CC/C(=C\Br)CC1 | -2.57
C=C=CBr.C=CC(=C)OC -> C=C1CC(OC)=CCC1Br | -2.65
C=C=CBr.C=CC(=C)OC -> C=C(OC)C(C)CC#CBr | -0.84
C=C=CBr.C=CC(=C)OC -> C=CC(C)(CC#CBr)OC | -0.60